Computed reactions, easiest found (gas phase, no zero-point energy; reactants and products apart; closed-shell steps only; from a machine-learned potential)

CC(=O)C1(O)COO1
* C=O.CC(=O)C(=O)O, activation energy 28.1 ± 2.0 kcal/mol, reaction energy -65.4 ± 0.3 kcal/mol  (retro-[2+2] cycloaddition)
* CC(=O)C(=O)COO, activation energy 43.3 ± 0.3 kcal/mol, reaction energy -7.6 ± 0.3 kcal/mol


CC(S)=C=C=O.C[C@H]1S[C@@]1(F)S
* C/C(S)=C1/S[C@@](F)(S)[C@@H](C)C1=O, activation energy 43.0 ± 2.3 kcal/mol, reaction energy -59.8 ± 0.8 kcal/mol


C#CN(C)C1C=C1
* CN1[C][C@@H]2[C@H]3[C@@H]2[C@H]31, activation energy 25.2 ± 0.5 kcal/mol, reaction energy -12.2 ± 0.5 kcal/mol


C/C=C1\C=CC=[O+]1
* CC#C/C=C\C=[OH+], activation energy 100.2 ± 0.5 kcal/mol, reaction energy 31.1 ± 0.3 kcal/mol


CSC1=C(O)C1.N=C=C=NO
* CSC1(C(=N)[C]NO)CC1=O, activation energy 10.5 ± 0.8 kcal/mol, reaction energy -45.5 ± 0.8 kcal/mol  (addition)
* CS[C@]1(O)C[C@@]1(O)C(=N)C#N, activation energy 21.9 ± 2.1 kcal/mol, reaction energy -120.2 ± 0.8 kcal/mol


CN1CC[C@H](Cl)[C@@]1(C)S
* C[NH+]1CCC(Cl)C1(C)[S-], activation energy 24.4 ± 0.6 kcal/mol, reaction energy 13.4 ± 0.6 kcal/mol  ([1,3] hydrogen shift)


COC1=COC(=S)C1=O
* CO/C(C=O)=C1\OC1=S, activation energy 44.4 ± 0.6 kcal/mol, reaction energy 38.3 ± 0.6 kcal/mol  ([1,5] shift of a group)
* COC1=COC(=O)C1=S, activation energy 51.4 ± 0.6 kcal/mol, reaction energy -9.3 ± 0.7 kcal/mol
* C=[O+]c1coc([S-])c1O, activation energy 59.7 ± 2.1 kcal/mol, reaction energy 39.5 ± 2.1 kcal/mol  ([1,5] hydrogen shift)


C[C@H]1CONC[C@@H]1Cl
* CC1=CCNOC1.Cl, activation energy 59.0 ± 0.6 kcal/mol, reaction energy 19.7 ± 0.6 kcal/mol  (loss of hydrogen chloride)
* C[C@@H](C=O)[C@@H](Cl)CN, activation energy 61.1 ± 2.1 kcal/mol, reaction energy -28.8 ± 0.6 kcal/mol
* CC1C[NH+]([O-])CC1Cl, activation energy 63.5 ± 2.1 kcal/mol, reaction energy 16.9 ± 0.6 kcal/mol  ([1,2] shift of a group)
* CC1C=CNOC1.Cl, activation energy 63.8 ± 0.6 kcal/mol, reaction energy 19.4 ± 0.6 kcal/mol  (loss of hydrogen chloride)
* C[C@@H](CO)[C@@H](Cl)C=N, activation energy 64.3 ± 2.1 kcal/mol, reaction energy -22.5 ± 0.6 kcal/mol
* C[C@H]1CO[C@H](N)[C@@H]1Cl, activation energy 84.4 ± 0.6 kcal/mol, reaction energy -32.5 ± 0.6 kcal/mol
* C=C(C)C(Cl)CNO, activation energy 86.4 ± 0.6 kcal/mol, reaction energy 13.4 ± 0.6 kcal/mol


BC(C)n1nccc1F
* [BH3-]C/C=[N+]1\N=CC=C1F, activation energy 25.1 ± 0.6 kcal/mol, reaction energy 22.5 ± 0.6 kcal/mol
* [BH2-]=C(C)n1[nH+]ccc1F, activation energy 45.3 ± 0.6 kcal/mol, reaction energy 21.9 ± 0.6 kcal/mol  ([1,3] hydrogen shift)
* CC(BF)n1cccn1, activation energy 61.3 ± 0.7 kcal/mol, reaction energy -59.4 ± 0.6 kcal/mol
* B=CC.FC1=NN=CC1, activation energy 77.9 ± 0.6 kcal/mol, reaction energy 53.9 ± 0.6 kcal/mol


C=CO/N=C/C(=C)C(F)CS
* C=C(/C=N/CC=O)C(F)CS, activation energy 38.0 ± 2.1 kcal/mol, reaction energy -37.2 ± 0.8 kcal/mol  ([1,3] shift of a group)
* C=CON/C=C1\CSCC1F, activation energy 42.3 ± 0.8 kcal/mol, reaction energy -3.2 ± 0.8 kcal/mol
* C=CO/N=C/[C@H]1CSC[C@H]1F, activation energy 51.8 ± 0.8 kcal/mol, reaction energy -16.4 ± 0.8 kcal/mol
* O=CCC[C@]1([C@@H](F)CS)C=N1, activation energy 108.6 ± 0.8 kcal/mol, reaction energy -19.3 ± 0.8 kcal/mol


CC1NC2(CC2)N=CS1
* C/C=[NH+]/C1(/N=C\[S-])CC1, activation energy 35.3 ± 0.6 kcal/mol, reaction energy 28.7 ± 0.6 kcal/mol  (ring opening)
* C/C=[NH+]\C1(/N=C\[S-])CC1, activation energy 35.5 ± 0.6 kcal/mol, reaction energy 30.9 ± 0.6 kcal/mol  (ring opening)
* C/C=N/C1(/N=C\S)CC1, activation energy 39.1 ± 0.6 kcal/mol, reaction energy 19.1 ± 0.6 kcal/mol
* CC=N.S=CN=C1CC1, activation energy 51.5 ± 0.7 kcal/mol, reaction energy 53.0 ± 0.6 kcal/mol  (retro-[4+2] cycloaddition)
* C/C=N/C1(NC=S)CC1, activation energy 58.3 ± 0.6 kcal/mol, reaction energy 6.8 ± 0.6 kcal/mol
* C/C=N\C1(NC=S)CC1, activation energy 62.0 ± 0.7 kcal/mol, reaction energy 12.4 ± 0.7 kcal/mol
* CC1CC/C(=N/C=S)N1, activation energy 68.4 ± 0.8 kcal/mol, reaction energy -25.0 ± 0.6 kcal/mol


COC1=CNNCN1
* C=N.COC(=N)C=N, activation energy 35.0 ± 0.7 kcal/mol, reaction energy -4.6 ± 0.6 kcal/mol  (retro-[4+2] cycloaddition)
* COC1=C[NH2+]NC[N-]1, activation energy 46.5 ± 0.6 kcal/mol, reaction energy 36.5 ± 0.6 kcal/mol  (hydrogen shift)
* COC(C=N)NC=N, activation energy 60.7 ± 0.7 kcal/mol, reaction energy -23.9 ± 0.6 kcal/mol
* C=N/C(=C\NN)OC, activation energy 62.9 ± 0.6 kcal/mol, reaction energy 11.9 ± 0.6 kcal/mol
* CO/C(=C/N)NC=N, activation energy 64.4 ± 0.6 kcal/mol, reaction energy -21.3 ± 0.6 kcal/mol